Loss of hydrogen sulfide, calculated (gas phase, electronic energies; products apart; closed-shell steps only; from a machine-learned potential)

(reaction energy, barrier; kcal/mol)
FCC1(S)C=CNN1 | FCc1cc[nH]n1.S | -18.6 ± 0.6 | 24.0 ± 0.6
OCSN(S)S | OCSN=S.S | 4.2 ± 2.0 | 39.0 ± 2.1
C=C/C(C)=C(/C)C(C)(S)S | C=C/C(C)=C(/C)C(C)=S.S | 6.6 ± 0.7 | 44.2 ± 0.7
O[SiH2]CC(O)NCS | C=NC(O)C[SiH2]O.S | 17.7 ± 0.6 | 49.5 ± 0.6
C#COC(=O)C(C)(N)S | C#COC(=O)C(=C)N.S | 16.0 ± 0.6 | 49.8 ± 0.6
CC(C)NC(N)S | CC(C)NC=N.S | 5.4 ± 0.5 | 51.3 ± 0.5
CC(C)NC(N)S | CC(C)/N=C/N.S | 5.3 ± 0.5 | 54.2 ± 0.5
CO/C(CS)=C(/[SiH3])CS | C=C([SiH3])/C(=C\S)OC.S | 18.1 ± 0.6 | 60.0 ± 0.7
C=C(PO)C(C)S | C=CC(=C)PO.S | 18.8 ± 0.5 | 60.5 ± 0.6
CCCCC(C)(S)CO | CCC/C=C(\C)CO.S | 20.7 ± 0.6 | 61.4 ± 0.6
CCCCC(C)(S)CO | CCC/C=C(/C)CO.S | 21.6 ± 0.6 | 68.3 ± 0.7
C/C=C/[C@H]([C@H](C)N)[C@H](F)S | C/C=C/C(=C\F)C(C)N.S | 18.2 ± 0.7 | 71.8 ± 0.8